Easiest reactions found, calculated (gas phase, no zero-point energy; products apart; closed-shell steps only)

# CC(C)CSC(=O)CCC#N
* CC(C)CSC(=O)CC=C=N, activation energy 70.3 ± 0.8 kcal/mol, ΔE +27.5 ± 0.8 kcal/mol
* CC(C)CS/C(O)=C\CC#N, activation energy 70.7 ± 0.8 kcal/mol, ΔE +20.7 ± 0.8 kcal/mol
* CC(C)CSC(=O)C1CC1=N, activation energy 98.0 ± 2.1 kcal/mol, ΔE +37.2 ± 0.8 kcal/mol


# CSC(=O)Cc1ccccc1
* CSC(C=O)c1ccccc1, activation energy 77.0 ± 0.8 kcal/mol, ΔE +14.0 ± 0.8 kcal/mol


# CSC(=O)CC(=O)O
* C=C(O)SC.O=C=O, activation energy 30.4 ± 0.6 kcal/mol, ΔE +13.9 ± 0.6 kcal/mol
* CSC(=O)C=C(O)O, activation energy 60.2 ± 0.6 kcal/mol, ΔE +6.8 ± 0.6 kcal/mol
* CS/C(O)=C/C(=O)O, activation energy 61.8 ± 0.6 kcal/mol, ΔE +4.8 ± 0.6 kcal/mol
* CS.O=C=CC(=O)O, activation energy 63.4 ± 0.6 kcal/mol, ΔE +29.5 ± 0.6 kcal/mol
* COC(=S)CC(=O)O, activation energy 64.7 ± 0.6 kcal/mol, ΔE +13.8 ± 0.6 kcal/mol
* CSC(=O)C=C=O.O, activation energy 73.2 ± 0.6 kcal/mol, ΔE +30.9 ± 0.6 kcal/mol


# C#CCSC(C)=O
* C=C=COC(C)=S, activation energy 45.8 ± 0.6 kcal/mol, ΔE +14.1 ± 0.5 kcal/mol
* CC(=O)/C=C1/CS1, activation energy 54.8 ± 0.5 kcal/mol, ΔE -7.6 ± 0.5 kcal/mol
* C#CCOC(C)=S, activation energy 58.9 ± 0.5 kcal/mol, ΔE +13.4 ± 0.5 kcal/mol
* C=C=CSC(C)=O, activation energy 59.8 ± 0.5 kcal/mol, ΔE -2.1 ± 0.5 kcal/mol
* C#CCSC(=C)O, activation energy 70.7 ± 0.5 kcal/mol, ΔE +20.6 ± 0.5 kcal/mol
* CC1(O)C=C=CS1, activation energy 82.7 ± 2.1 kcal/mol, ΔE +39.0 ± 2.1 kcal/mol


# COCCC(=O)SCOC(C)=O
* C=CC(=O)SCOC(C)=O.CO, activation energy 59.2 ± 0.8 kcal/mol, ΔE +16.1 ± 0.8 kcal/mol
* COC/C=C(/O)SCOC(C)=O, activation energy 71.0 ± 0.8 kcal/mol, ΔE +15.5 ± 0.8 kcal/mol
* CC(=O)OCS.COCC=C=O, activation energy 72.4 ± 0.8 kcal/mol, ΔE +31.9 ± 0.8 kcal/mol
* CC=O.COCCC(=O)SC=O, activation energy 73.8 ± 0.8 kcal/mol, ΔE +26.1 ± 0.8 kcal/mol
* C=C(O)OCSC(=O)CCOC, activation energy 78.8 ± 0.8 kcal/mol, ΔE +27.7 ± 0.8 kcal/mol
* CC(=O)OCSC1(O)CCOC1, activation energy 91.3 ± 0.8 kcal/mol, ΔE +0.6 ± 0.8 kcal/mol
* COCC(=O)CSCOC(C)=O, activation energy 105.1 ± 2.2 kcal/mol, ΔE +10.5 ± 0.8 kcal/mol


# CSC(=O)CC(C)C
* COC(=S)CC(C)C, activation energy 64.2 ± 0.6 kcal/mol, ΔE +13.9 ± 0.6 kcal/mol
* C=C(O)SC.C=CC, activation energy 67.3 ± 0.6 kcal/mol, ΔE +46.8 ± 0.6 kcal/mol
* CC(C)C=C=O.CS, activation energy 67.5 ± 0.6 kcal/mol, ΔE +36.9 ± 0.6 kcal/mol
* CS/C(O)=C/C(C)C, activation energy 73.5 ± 0.6 kcal/mol, ΔE +20.2 ± 0.6 kcal/mol
* CS[C@@]1(O)C[C@@H](C)C1, activation energy 94.7 ± 0.6 kcal/mol, ΔE +24.0 ± 0.6 kcal/mol
* C=S.CC(C)CC=O, activation energy 122.3 ± 0.6 kcal/mol, ΔE +40.7 ± 0.6 kcal/mol


# COCSC(=O)Cc1ccc(F)cc1
* COCSC(C=O)c1ccc(F)cc1, activation energy 74.6 ± 1.0 kcal/mol, ΔE +13.4 ± 1.0 kcal/mol
* COC=S.O[C]Cc1ccc(F)cc1, activation energy 75.8 ± 1.0 kcal/mol, ΔE +71.7 ± 1.0 kcal/mol


# Cc1ccc(CSC(=O)CBr)cc1
* CC1=CCC2(C=C1)CS/C(=C\Br)O2, activation energy 66.2 ± 0.9 kcal/mol, ΔE +36.7 ± 0.9 kcal/mol
* CC1=C[C@H]2O[C@]3(CBr)SCC2=C[C@H]13, activation energy 83.6 ± 1.0 kcal/mol, ΔE +75.6 ± 1.0 kcal/mol
* O=C(CBr)SCC1=C[C@H]2C[C@H]2C=C1, activation energy 86.9 ± 2.3 kcal/mol, ΔE +37.4 ± 0.9 kcal/mol